Ring opening, calculated barrier and reaction energy (gas phase, electronic energies)

(barrier, reaction energy; kJ/mol)
BP1C=NC1=C=C=N>>B/P=C/N=C=C=C=N  70 ± 2  -9 ± 2
BrSC1=COC12CCCC2>>O=CC(SBr)=C1CCCC1  80 ± 3  -91 ± 3
O=C(O)C1=NC(O)C1>>C=C(/N=C/O)C(=O)O  98 ± 2  -73 ± 2
OC1=C(F)SC1>>C=C(O)C(F)=S  111 ± 2  -72 ± 2
C=C(N)N1[C@@H]2C[C@H](O)[C@H]1N2>>C=C(N)[N-][C@@H]1[NH+]=CC[C@@H]1O  121 ± 3  18 ± 3
FC1=CCC1C=S>>C=C/C(F)=C\C=S  121 ± 2  -63 ± 2
CN=C=COC1NN=C1OC>>CN=C=CO/C=C(/N=N)OC  122 ± 3  9 ± 3
C=C(OC)C1CC=C1F>>C=C/C(F)=C/C(=C)OC  134 ± 3  -33 ± 3
BrCC#CC1=NCC1>>C=NC(=C)C#CCBr  149 ± 2  -17 ± 2
N#CC12CC1=C2Cl>>C=C1C(Cl)=C1C#N  150 ± 2  -80 ± 2
C/N=C(\F)C1=NSSC1C>>C/C=C(N=S=S)/C(F)=N/C  152 ± 3  88 ± 3
CN(C)OC1=CCC1>>C=CC(=C)ON(C)C  154 ± 2  -37 ± 2
C=C1NN=C1CC>>C=C=C(CC)N=N  158 ± 2  38 ± 2
C=CC1(C)NO1>>C=C/C(C)=[NH+]\[O-]  162 ± 9  -42 ± 2
O=C1NPOC1=C=S>>O=C(C#C[S-])N[PH]#[O+]  188 ± 9  166 ± 9